OCC/C=C/CCl with 5 partners: lowest computed barriers found (gas phase, no zero-point energy; relative to the pair in contact; products in contact; from a machine-learned potential, ±3 kJ/mol)

| partner | products | barrier (kJ/mol) | reaction energy (kJ/mol) |
|---|---|---|---|
| fluoride | OCC/C=C/CF.[Cl-] | 36 | -109 |
| methoxymethyl cation | C/[O+]=C/C(CCl)CCCO | 37 | -124 |
| chloride | C=CC(Cl)CCO.[Cl-] | 122 | 32 |
| cyanomethanide | C=CC(CC#N)CCO.[Cl-] | 48 | -193 |
| acetylium | CC(=O)Cl.[CH2+]/C=C/CCO | 31 | -1 |